Partners for C=CSC: lowest calculated barriers found (gas phase, electronic energies; relative to separate molecules)

formic acid: CSC(C)OC=O, barrier 28.7 ± 0.5 kcal/mol, ΔE -15.2 ± 0.5 kcal/mol
phenol: CS[C@@H](C)[C@@H]1C=CC=CC1=O, barrier 31.3 ± 0.8 kcal/mol, ΔE -4.8 ± 0.8 kcal/mol
dimethylamine: CSCCN(C)C, barrier 42.2 ± 0.5 kcal/mol, ΔE -18.1 ± 0.5 kcal/mol
methylborane: CBCCSC, barrier -4.6 ± 0.4 kcal/mol, ΔE -32.3 ± 0.4 kcal/mol
1-methoxybutadiene: CO[C@@H]1C=CCC[C@@H]1SC, barrier 27.9 ± 0.7 kcal/mol, ΔE -38.4 ± 0.7 kcal/mol
acetic acid: CSC(C)OC(C)=O, barrier 30.0 ± 0.6 kcal/mol, ΔE -15.1 ± 0.6 kcal/mol
imidazole: CS[C@@H]1C[C@H]2N=C[C@@H]1N2, barrier 27.3 ± 0.6 kcal/mol, ΔE -3.3 ± 0.6 kcal/mol
methylamine: CNCCSC, barrier 47.4 ± 0.4 kcal/mol, ΔE -16.1 ± 0.4 kcal/mol
aniline: CS[C@@H]1C[C@H]2C=C[C@]1(N)C=C2, barrier 37.9 ± 0.8 kcal/mol, ΔE 7.0 ± 0.8 kcal/mol
2-methoxybutadiene: COC1=CCCC(SC)C1, barrier 28.5 ± 0.7 kcal/mol, ΔE -42.5 ± 0.7 kcal/mol
boron trifluoride: CSC(F)CB(F)F, barrier 30.1 ± 0.6 kcal/mol, ΔE 17.4 ± 0.6 kcal/mol
ethanol: CCOC(C)SC, barrier 49.2 ± 0.5 kcal/mol, ΔE -16.6 ± 0.5 kcal/mol
silane: CSCC[SiH3], barrier 48.8 ± 0.4 kcal/mol, ΔE -28.5 ± 0.3 kcal/mol
vinyl alcohol: CSC(C)CC=O, barrier 28.1 ± 0.5 kcal/mol, ΔE -31.6 ± 0.5 kcal/mol
isoprene: CSC1CC=C(C)CC1, barrier 24.8 ± 0.6 kcal/mol, ΔE -42.6 ± 0.6 kcal/mol